Easiest reactions found, calculated (gas phase, electronic energies; reactants and products apart; closed-shell steps only; from a machine-learned potential)

CC(=O)C1(C(C)=O)CCCO1
- C/C(O)=C1/CCCO1.C=C=O: Ea = 58 ± 1 kcal/mol, energy change 40 ± 1 kcal/mol  (loss of ketene)
- C=C1O[C@](C)(O)[C@]12CCCO2: Ea = 61 ± 1 kcal/mol, energy change 22 ± 1 kcal/mol
- C=C(O)C1(C(C)=O)CCCO1: Ea = 71 ± 1 kcal/mol, energy change 9 ± 1 kcal/mol  ([1,3] hydrogen shift)
- CC(=O)[C@]1(CCC=O)O[C@@H]1C: Ea = 75 ± 1 kcal/mol, energy change 22 ± 1 kcal/mol
- C=CCC(O)(C(C)=O)C(C)=O: Ea = 84 ± 1 kcal/mol, energy change 6 ± 1 kcal/mol
CPC(O)(O)S
- CPC(=O)O.S: Ea = 33 ± 1 kcal/mol, energy change -8 ± 1 kcal/mol  (loss of hydrogen sulfide)
- CPC(O)=S.O: Ea = 35 ± 1 kcal/mol, energy change 0 ± 1 kcal/mol  (loss of water)
- CPC(=O)S.O: Ea = 42 ± 1 kcal/mol, energy change -2 ± 1 kcal/mol  (loss of water)
- C/P=C(/O)S.O: Ea = 61 ± 1 kcal/mol, energy change 11 ± 1 kcal/mol  (loss of water)
CNCC(=O)OCO
- C=O.CNCC(=O)O: Ea = 24 ± 1 kcal/mol, energy change 16 ± 1 kcal/mol  (loss of formaldehyde)
- CNC=C=O.OCO: Ea = 83 ± 1 kcal/mol, energy change 44 ± 1 kcal/mol
C/C(S)=N\O.CN=C=CN
- C/N=C/C(N)N(O)C(C)=S: Ea = 16 ± 1 kcal/mol, energy change -40 ± 1 kcal/mol  (addition)
O=c1sssc1=O.OC1(O)CCC1
- O=C1CCC1.O=C1SSSC1(O)O: Ea = 24 ± 1 kcal/mol, energy change -2 ± 1 kcal/mol
- O=C1SSS[C@]1(O)[C@H]1CCC1(O)O: Ea = 73 ± 1 kcal/mol, energy change -22 ± 1 kcal/mol  (addition)
C[C@H](N)C(=O)[C@H](C)S
- CC1SC1=O.CCN: Ea = 66 ± 1 kcal/mol, energy change 27 ± 1 kcal/mol
- C=CC(=O)C(C)N.S: Ea = 67 ± 1 kcal/mol, energy change 21 ± 1 kcal/mol  (loss of hydrogen sulfide)
- C=CC(=O)C(C)S.N: Ea = 68 ± 1 kcal/mol, energy change 16 ± 1 kcal/mol  (loss of ammonia)
- C/C(N)=C(\O)C(C)S: Ea = 73 ± 1 kcal/mol, energy change 9 ± 1 kcal/mol  ([1,3] hydrogen shift)
- C[C@H](N)[C@H](C)C(=O)S: Ea = 76 ± 1 kcal/mol, energy change -5 ± 1 kcal/mol
- CC=N.CCS.[C-]#[O+]: Ea = 83 ± 1 kcal/mol, energy change 25 ± 1 kcal/mol
C=C[C@@H]([C@H]1C=N1)[C@H](C)Cl
- C[C@H](Cl)[C@@H]1[C@H]2[C@H]3C[C@@H]1N23: Ea = 42 ± 2 kcal/mol, energy change 0 ± 1 kcal/mol
- C=C[C@H](C(=C)Cl)[C@H]1CN1: Ea = 55 ± 1 kcal/mol, energy change -4 ± 1 kcal/mol
- C=C/C(=C/C)C1C=N1.Cl: Ea = 57 ± 1 kcal/mol, energy change 16 ± 1 kcal/mol  (loss of hydrogen chloride)
- CC(Cl)/C=C\CN1C=C1: Ea = 63 ± 1 kcal/mol, energy change 41 ± 1 kcal/mol  ([3,3] sigmatropic shift)
- C/C=C/C1C=N1.C=CCl: Ea = 63 ± 1 kcal/mol, energy change 26 ± 1 kcal/mol
- C[C@H](Cl)C1=CCN2C[C@H]12: Ea = 70 ± 1 kcal/mol, energy change -21 ± 1 kcal/mol
C=C1OP[Si@H](C)[C@@H]1CS
- C=S.CC1=C[SiH](C)PO1: Ea = 32 ± 1 kcal/mol, energy change 19 ± 1 kcal/mol
- C[Si@H]1PO[C@@]2(C)SC[C@@H]12: Ea = 36 ± 1 kcal/mol, energy change -8 ± 1 kcal/mol
- CC1=[O+][P-][Si@H](C)[C@@H]1CS: Ea = 57 ± 1 kcal/mol, energy change 23 ± 1 kcal/mol  ([1,4] hydrogen shift)
- C=[SiH]PO/C(C)=C/CS: Ea = 59 ± 1 kcal/mol, energy change 45 ± 1 kcal/mol
- C[Si]#[PH]O/C(C)=C\CS: Ea = 60 ± 1 kcal/mol, energy change 40 ± 1 kcal/mol
- C=C1CCS[SiH](C)PO1: Ea = 68 ± 1 kcal/mol, energy change -15 ± 1 kcal/mol
- C=C=C(CS)[SiH](C)PO: Ea = 74 ± 1 kcal/mol, energy change 19 ± 1 kcal/mol
C=C(C(=O)C#COP)C(C)O
- C=C(C(=O)/C=[C-]/[O+]=P)C(C)O: Ea = 48 ± 1 kcal/mol, energy change 26 ± 2 kcal/mol  ([1,4] hydrogen shift)
- C=C=C(O)C#COP.CC=O: Ea = 55 ± 1 kcal/mol, energy change 45 ± 1 kcal/mol  (loss of acetaldehyde)
- C=C1C(O)=C=C(OP)OC1C: Ea = 66 ± 1 kcal/mol, energy change -4 ± 1 kcal/mol
- C=C1C(=O)C=C(OP)OC1C: Ea = 77 ± 1 kcal/mol, energy change -46 ± 1 kcal/mol
- C=CC(=O)C#COP.CC=O: Ea = 93 ± 1 kcal/mol, energy change 18 ± 1 kcal/mol  (loss of acetaldehyde)
C=C1CN1C.CC(=O)C1(F)SS1=O
- C=C1C[N+]1(C)S[O-].CC(=O)C(F)=S: Ea = 43 ± 2 kcal/mol, energy change 29 ± 1 kcal/mol
CC(=C=S)OC(C)(C)N
- CC(=O)C=S.CC(C)=N: Ea = 30 ± 1 kcal/mol, energy change -2 ± 1 kcal/mol
- C=C(C)N.CC(=O)C=S: Ea = 36 ± 1 kcal/mol, energy change 2 ± 1 kcal/mol
- C[C@]1(N)C[C@@H]2S[C@]2(C)O1: Ea = 46 ± 1 kcal/mol, energy change -25 ± 1 kcal/mol
COB(C)C1(C)CN1
- C=[NH+]/C(C)=[B-](\C)OC: Ea = 38 ± 1 kcal/mol, energy change 8 ± 1 kcal/mol  (ring opening)
- COB(C)/C(C)=C\N: Ea = 61 ± 1 kcal/mol, energy change -17 ± 1 kcal/mol
- C=C(CN)B(C)OC: Ea = 65 ± 1 kcal/mol, energy change -8 ± 1 kcal/mol
- C/N=C(/C)B(C)OC: Ea = 74 ± 1 kcal/mol, energy change -7 ± 1 kcal/mol
- C.COB(C)C1=NC1: Ea = 102 ± 1 kcal/mol, energy change 26 ± 1 kcal/mol  (loss of methane)